Calculated reaction energies (gas phase, electronic energies; products apart; from a machine-learned potential, ±0.5 kcal/mol)

reaction, reaction energy (kcal/mol)
CC(CCN)NF >> CC(=N)CCN.F  -39
CC(CCN)NF >> CC(N)(F)CCN  -55
CC(CCN)NF >> C/N=C/CCN.F  -30
CC(CCN)NF >> CC=N.NCCF  -24
CC(CCN)NF >> CF.N=CCCN  -22
CC(CCN)NF >> C/C=N/F.CCN  11